Calculated start, saddle point and product (gas phase, electronic energies; ±0.02 eV)

Nc1ccc(/C=C/Br)cc1 → N=C1C=CC(/C=C/Br)=CC1 (hydrogen shift)

Reactant (Å):
C 1.1 -1.9 -0.5
C 2.3 -2.3 0.1
Br 3.2 -3.9 -0.3
C 0.4 -0.7 -0.2
C -0.8 -0.5 -0.8
C -1.6 0.6 -0.6
C -1.2 1.6 0.3
N -2.0 2.7 0.6
C 0.0 1.4 1.0
C 0.8 0.3 0.7
H 0.7 -2.6 -1.2
H 2.8 -1.7 0.9
H -1.2 -1.3 -1.6
H -2.6 0.7 -1.1
H -2.7 2.9 -0.1
H -1.5 3.5 0.9
H 0.4 2.1 1.7
H 1.7 0.2 1.2

Transition state (Å), 3.50 eV above it:
C 1.3 -1.8 0.5
C 2.6 -1.8 0.3
Br 3.6 -3.3 0.9
C 0.4 -0.7 0.2
C 0.9 0.5 -0.5
C 0.1 1.6 -0.9
C -1.3 1.5 -0.4
N -2.1 2.5 0.1
C -1.9 0.2 0.0
C -1.0 -0.8 0.4
H 0.8 -2.6 1.0
H 3.2 -1.0 -0.2
H 1.9 0.6 -0.8
H 0.5 2.4 -1.3
H -2.7 1.3 0.6
H -2.1 3.4 -0.3
H -2.7 -0.0 -0.6
H -1.4 -1.7 0.8

Product (Å), at 1.17 eV:
C 1.2 -1.8 0.5
C 2.6 -1.8 0.3
Br 3.6 -3.2 0.8
C 0.3 -0.7 0.1
C 0.8 0.5 -0.5
C 0.0 1.6 -0.7
C -1.4 1.6 -0.3
N -2.1 2.7 -0.2
C -2.0 0.3 0.1
C -1.0 -0.8 0.5
H 0.8 -2.6 1.0
H 3.1 -1.0 -0.2
H 1.8 0.6 -0.9
H 0.4 2.5 -1.2
H -2.7 0.5 0.9
H -1.6 3.5 -0.5
H -2.6 -0.1 -0.7
H -1.3 -1.7 1.0

Changing bonds at start, saddle and product (Å; atoms numbered as listed): N8–H15 1.01, 1.39, 2.55; C6–H15 2.59, 3.12, 3.38


C[SiH2]/C(Cl)=N/OCF → C[SiH2]N([C]Cl)OCF ([1,2] shift of a group)

Reactant (Å):
C -1.5 1.8 -0.2
Si -1.9 0.3 0.8
C -0.4 -0.8 0.8
Cl -0.4 -2.3 1.7
N 0.6 -0.5 0.1
O 1.7 -1.4 0.1
C 2.6 -1.0 -0.8
F 2.3 -1.4 -2.1
H -0.7 2.4 0.2
H -1.3 1.6 -1.2
H -2.4 2.5 -0.2
H -3.0 -0.5 0.2
H -2.2 0.6 2.2
H 3.5 -1.6 -0.6
H 2.8 0.1 -0.8

Transition state (Å), 1.56 eV above it:
C -0.9 1.6 -0.4
Si -1.4 0.2 0.6
C -0.6 -1.6 1.3
Cl -0.1 -3.1 2.1
N 0.1 -0.9 0.6
O 1.5 -1.3 0.2
C 1.9 -0.4 -0.8
F 1.3 -0.8 -2.0
H -0.0 2.1 0.1
H -0.6 1.3 -1.4
H -1.7 2.3 -0.5
H -2.6 -0.4 -0.1
H -1.8 0.7 1.9
H 3.0 -0.6 -0.9
H 1.7 0.6 -0.6

Product (Å), at 1.42 eV:
C -0.7 1.7 -0.5
Si -1.3 0.3 0.5
C -0.6 -1.9 1.6
Cl 0.3 -3.2 2.0
N -0.1 -1.0 0.8
O 1.3 -1.2 0.4
C 1.6 -0.5 -0.7
F 0.9 -0.8 -1.8
H 0.1 2.2 0.1
H -0.3 1.5 -1.5
H -1.5 2.4 -0.6
H -2.4 -0.4 -0.3
H -1.8 0.7 1.8
H 2.7 -0.7 -1.0
H 1.5 0.6 -0.6

Changing bonds at start, saddle and product (Å; atoms numbered as listed): Si2–C3 1.88, 2.11, 2.49; Si2–N5 2.74, 1.90, 1.82


NC/N=C(/S)Cl → Cl.NCN=C=S (loss of hydrogen chloride)

Reactant (Å):
N -1.4 -1.2 1.3
C -1.0 -0.3 0.3
N 0.5 -0.2 0.2
C 1.1 0.6 -0.6
S 2.8 0.6 -0.7
Cl 0.2 1.7 -1.7
H -1.1 -2.1 1.2
H -1.1 -0.8 2.2
H -1.3 0.7 0.5
H -1.4 -0.6 -0.7
H 2.9 1.6 -1.6

Transition state (Å), 1.11 eV above it:
N -1.5 -1.1 1.3
C -0.9 -0.3 0.3
N 0.6 -0.3 0.2
C 1.4 0.3 -0.3
S 3.0 0.6 -0.8
Cl 0.5 2.0 -1.8
H -1.3 -2.1 1.1
H -1.3 -0.8 2.2
H -1.2 0.8 0.4
H -1.2 -0.6 -0.7
H 2.3 1.6 -1.6

Product (Å), at -0.29 eV:
N -1.5 -1.1 1.2
C -0.8 -0.3 0.3
N 0.7 -0.4 0.3
C 1.7 -0.0 -0.1
S 3.1 0.4 -0.6
Cl 0.3 2.3 -2.1
H -1.3 -2.1 1.2
H -1.2 -0.8 2.2
H -1.1 0.7 0.4
H -1.1 -0.6 -0.7
H 1.4 1.9 -1.8

Bond lengths, start to saddle to product (Å; atoms in order): C4–Cl6 1.77, 2.48, 3.43; S5–H11 1.34, 1.44, 2.56; Cl6–H11 2.66, 1.88, 1.29